Isomers, calculated energies in kcal/mol (gas phase, electronic energies; best shapes found; from a machine-learned potential)

isomer,energy
C/C(=N/O)C1(Cl)CCC=CS1,0.0
C/C(=[NH+]/[O-])C1(Cl)CCC=CS1,8.1 ± 0.8
C=C(NO)C1(Cl)CCC=CS1,11.2 ± 0.8
C[C@H](N=O)[C@@]1(Cl)CCC=CS1,12.6 ± 0.8
CC(=N/O)/C(Cl)=C\CCC=S,14.6 ± 0.8
C/C(N=O)=C(\Cl)CC/C=C\S,25.5 ± 0.8
C/C(=N/O)C1(Cl)CC=C[CH-][SH+]1,49.4 ± 0.8

isomer,energy
CCN1CC(N)CC1=O,0.0
CCN1C(=O)CC1(C)N,10.8 ± 0.6
CC/N=C(\O)CC(C)=N,16.0 ± 0.6

isomer,energy
CSC(=C=C(F)Cl)C(=O)F,0.0
CSC(F)(Cl)C#CC(=O)F,3.9 ± 0.7
CSC(F)(Cl)C(F)=C=C=O,9.8 ± 0.7
C/[S+]=C(\F)C(Cl)=C=C([O-])F,29.3 ± 0.7

isomer,energy
CC(C)(C)F,0.0
CCC(C)F,4.4 ± 0.3
CC(C)CF,7.4 ± 0.3

isomer,energy
O=C1C=C2SCCN2C(F)N1,0.0
NC(F)N1CCSC1=C=C=O,40.5 ± 0.8
N/C(F)=N\CCSC#CC=O,63.2 ± 0.8

isomer,energy
FC12CCN=C1CCO2,0.0
C=CC1(F)OCCC1=N,10.8 ± 0.6
C=CC1(F)OCC=C1N,11.1 ± 0.6
C/C=C(\F)OCCC#N,11.8 ± 0.6
C/C=C(/F)OCCC#N,12.1 ± 0.6
C=CC(F)OCCC#N,12.5 ± 0.6
C/C=C(/F)C(=N)CC=O,16.2 ± 0.6
C=CC(F)(C#N)OCC,17.7 ± 0.6
C=C=C(F)C(=N)CCO,39.4 ± 0.6